Lowest calculated barriers found (electronic energies, gas phase; reactants and products apart; machine-learned potential)

**C/C=C/C(=N)S**
1. C/C=C/C(N)=S; ΔE -11.1 ± 0.4 kcal/mol   Ea = 26.5 ± 0.4 kcal/mol  ([1,3] hydrogen shift)
2. CC1C=C(S)N1; ΔE 21.0 ± 0.4 kcal/mol   Ea = 47.0 ± 0.4 kcal/mol  (ring closure (ring of 4))
3. CCC1SC1=N; ΔE 6.7 ± 0.4 kcal/mol   Ea = 53.4 ± 2.0 kcal/mol
4. C/C=C/C#N.S; ΔE 6.2 ± 0.4 kcal/mol   Ea = 53.7 ± 0.4 kcal/mol  (loss of hydrogen sulfide)
5. C=CC.N=C=S; ΔE 9.0 ± 0.4 kcal/mol   Ea = 57.9 ± 2.0 kcal/mol  (loss of propene)
6. CC=C=C(N)S; ΔE 21.6 ± 0.4 kcal/mol   Ea = 66.0 ± 0.4 kcal/mol  ([1,3] hydrogen shift)
7. C=CC.N#CS; ΔE 17.4 ± 0.4 kcal/mol   Ea = 77.1 ± 0.4 kcal/mol  (loss of propene)

**C=P.CP(C)CF**
1. CP(C)CCPF; ΔE -50.6 ± 0.5 kcal/mol   Ea = 49.0 ± 0.5 kcal/mol
2. CPC(F)P(C)C; ΔE -29.2 ± 0.5 kcal/mol   Ea = 73.2 ± 0.5 kcal/mol  (addition)